[1,3] hydrogen shift: 5 computed examples (gas phase, electronic energies; closed-shell steps only; ±0.7 kcal/mol)

(reaction energy, barrier; kcal/mol)
F[C@]12NC=C[Si@H]1OCS2>>F[C@]12N=CC[Si@H]1OCS2  2.1  103.2
O=CC1CCON1F>>O/C=C1\CCON1F  7.9  72.5
CCC(/C=C(/N)S)=N/C>>CCC(/C=C(/[NH3+])[S-])=N/C  18.7  33.9
CC#C/C(B(C)C)=C(/C)N>>C=C([NH3+])C(C#CC)=[B-](C)C  45.0  75.2
FCC[BH2-]/[NH+]=C1/C=NCC1>>FCCBNC1C=NCC1  -27.4  28.3